Loss of ketene, calculated (gas phase, no zero-point energy; products apart; closed-shell steps only; ±0.6 kcal/mol)

(reaction energy, barrier; kcal/mol)
C#CON(C)CC(O)=S>>C=C=O.C=NCC(O)=S  -52  15
C#CON(C)CC(O)=S>>C/N=C\C(O)=S.C=C=O  -51  18
C#COC(C)(O)CO>>C=C(O)CO.C=C=O  -10  33
C#COC(C)(O)CO>>C/C(O)=C\O.C=C=O  -9  37
C#COC(=O)C(C)S>>C=C=O.CC(S)=C=O  -1  41
C=C(O)N(C)C#N>>C=C=O.CN=C=N  17  46
C=C(O)N(C)C#N>>C=C=O.CNC#N  14  47
CC(=O)OCC(C)P(C)(C)=O>>C=C=O.CC(CO)P(C)(C)=O  39  78
CC(=O)Nc1cnco1>>C=C=O.Nc1cnco1  38  79
CC(=O)c1cnco1>>C=C=O.c1cocn1  31  86
CC(=O)[C@H](Br)[C@H](C)N>>C=C=O.CC(N)CBr  27  91
C=C(O)[C@H](SC)[C@@H](CC)OC>>C=C=O.CCC(CSC)OC  20  103